Calculated relative energies of isomers, kJ/mol (gas phase, electronic energies; best shapes found)

CC1=C(N)CCC(C)N1 < CCC(C)NC(C)=C=N < C=C1[NH2+]C(C)CC[C-]1N
0, 131 ± 3, 259 ± 3

N[C@@H]1C(=O)C=C[C@@H]1F < N=CCC(=O)/C=C/F < O=C1C[C@@H]2N[C@H]1[C@H]2F < CC(=O)[C@H]1N=C[C@@H]1F < C=C(O)[C@H]1N=C[C@@H]1F < O[C@@]12C[C@H]3[C@H](F)[C@@H]1N32 < OC1=C2N[C@@H](C1)[C@@H]2F
0, 65 ± 2, 103 ± 2, 109 ± 2, 153 ± 2, 212 ± 2, 396 ± 2

CO[C@@]([O-])(Cc1cccs1)C[C@@H]1CO1 < CO[C@@](O)(Cc1[c-]ccs1)C[C@@H]1CO1 < COC1(Cc2cccs2)C[CH-]OCO1 < CO[C@]1(C[C@@H]2CO2)CC2=C[CH-][C@@H](O1)S2
0, 83 ± 4, 134 ± 4, 235 ± 4

COC(C)(C[S-])OC ≈ COC(C)([O-])CSC < COC(C)(O)[CH-]SC < [CH2-]C(O)(CSC)OC
0, 0, 84 ± 2, 136 ± 2

NNC(=O)C1=NSC1=O < O=C1NNC(=O)C1N=S < O=C=C1NSNNC1=O < NNC(=O)C(=C=O)N=S
0, 9 ± 9, 38 ± 9, 41 ± 9

C[C@@H]1C[C@H](F)[C@@H](C=O)S1 < C[C@@H]1C[C@@H](F)/C(=C\O)S1 < C[C@@H]1C[C@@H](O)/C(=C\F)S1 < CC(C)C(F)C(=S)C=O < CC(C)S/C(C=O)=C/F
0, 28 ± 3, 43 ± 3, 73 ± 3, 82 ± 3

CCC1CCO[SiH2]1 < C=CC(CC)[SiH2]O < CCC(CC)[SiH]=O < CCC([SiH3])CC=O < CCC(=[SiH2])CCO
0, 15 ± 2, 56 ± 2, 149 ± 2, 274 ± 2

C=NC(=C)[SiH](C)C < CC12CN1[Si]2(C)C < C[SiH](C)C12CN1C2
0, 31 ± 2, 90 ± 2

CC1(C)CC(=O)NC1=O < CC1=CC(=O)OC1(C)N < CC1(C)C=C(O)NC1=O < CC(C)(C=C=O)C(N)=O < CC(C)(C=C=O)C(=N)O
0, 81 ± 3, 103 ± 3, 140 ± 3, 190 ± 3

CCP1CC(N)=C[C@@]12O[C@@H]2C < CCP(C)C(C#CN)C(C)=O < CCP(C)C(=C=C=N)C(C)O < CCP(C)[C@@]1(C=C=N)O[C@@H]1C < C=CC(O)(C#CN)P(C)CC ≈ C=COC(=C=CN)P(C)CC < CCP(C)[C@@]1(C#CN)O[C@@H]1C
0, 55 ± 3, 110 ± 3, 113 ± 3, 141 ± 3, 141 ± 3, 158 ± 3